Loss of hydrogen cyanide, calculated barrier (gas phase, no zero-point energy; closed-shell steps only; machine-learned potential, ±0.03 eV)

barrier in eV
C=CC(OC)OC=N → C#N.C=CC(O)OC: 2.96
C=CC(OC=N)Oc1ccccc1 → C#N.C=CC(O)Oc1ccccc1: 2.95
C=CC(CC(C)=O)OC=N → C#N.C=CC(O)CC(C)=O: 2.91
C=C[C@H](OC=N)[C@@H]1CO1 → C#N.C=C[C@H](O)[C@@H]1CO1: 2.83
C=CC(CC(=O)O)OC=N → C#N.C=CC(O)CC(=O)O: 2.98
C=CC(OC=N)c1ccccc1 → C#N.C=CC(O)c1ccccc1: 2.85